Isomers, calculated energies in eV (gas phase, no zero-point energy; best shapes found; machine-learned potential, ±0.03 eV)

isomer,energy
C=C1C(/C(F)=N/C=N)N1C,0.00
C=C1CN1C/C(F)=N/C=N,0.09
C=C1CN1C/C(F)=N\C=N,0.09
C=C1[C@H]2N1C[C@]2(F)/N=C\N,0.17

isomer,energy
C=C(F)C(=C)C(C)=O,0.00
C=C(F)/C(C)=C/C=O,0.09
C=C(F)C(=C)CC=O,0.23
C=C(F)C1=CCOC1,0.31
C=C(F)C(=C)C1CO1,1.19

isomer,energy
CCSC1=CCCP(O)C1,0.00
C=CCC1(SCC)CP1O,0.97
C=C/C=C(\CPO)SCC,0.99
C/C=C\C(=C\PO)SCC,1.13
CCSC1(CPO)C=CC1,1.60
C=CC/C(CP[O-])=[S+]\CC,2.04

isomer,energy
CSCC[Se](C)=O,0.00
CSC[CH-][Se+](C)O,0.81
[CH2-][Se+](O)CCSC,0.84
[CH2-][Se+](C)OCSC,1.19